Computed reactions and their energies (gas phase, electronic energies; products apart; ±0.4 kcal/mol)

# C=C(CC)C(=C)OCCC

| product | reaction energy (kcal/mol) | kind |
|---|---|---|
| CCCOC1=C(CC)CC1 | 9.4 | ring closure (ring of 4) |
| C=C(CC)C(C)=O.C=CC | 4.5 | loss of propene |
| C=C(CC)[C-](C)/[O+]=C/CC | 40.3 | [1,4] hydrogen shift |